Easiest reactions found, calculated (gas phase, no zero-point energy; reactants and products apart; closed-shell steps only)

Reactions of C=C(N)C(=C)[C@@H]1CCS[C@H]1C
  C[C@@H]1SCC[C@H]1C1=C(N)CC1   barrier 41.5 ± 0.8 kcal/mol   reaction energy 2.8 ± 0.8 kcal/mol
  C[C@@H]1SCC[C@H]1[C@]1(C)CC1=N   barrier 75.0 ± 0.8 kcal/mol   reaction energy 17.0 ± 0.8 kcal/mol

---

Reactions of C/C=N\CO.O=CC=C=C=S
  C[C@@H](/N=C\O)[C@@H](C=O)C=C=S   barrier 25.0 ± 0.8 kcal/mol   reaction energy -42.9 ± 0.8 kcal/mol

---

Reactions of CC1(S)CC1.CC1=C=CN=C1
  Cc1c[n-]cc1[SH+]C1(C)CC1   barrier 1.8 ± 2.2 kcal/mol   reaction energy -56.9 ± 2.2 kcal/mol

---

Reactions of C[C@@H]1[C@@H]2N[C@@H](S)[C@]12CF
  C[C@@H]1[C@H](N)[C@@]1(C=S)CF   barrier 26.1 ± 0.6 kcal/mol   reaction energy -14.9 ± 0.6 kcal/mol

---

Reactions of C[BH2-][O+](C)CCC=N
  C.CBOCCC=N   barrier 63.9 ± 0.6 kcal/mol   reaction energy -42.6 ± 0.6 kcal/mol

---

Reactions of C=C1OC(=C)C(O)O1
  C=C(C=O)OC(C)=O   barrier 40.3 ± 0.3 kcal/mol   reaction energy -18.2 ± 0.3 kcal/mol
  C=C(O)OC(=C)C=O   barrier 47.1 ± 0.3 kcal/mol   reaction energy 7.7 ± 0.3 kcal/mol
  C=COC(=C)C(=O)O   barrier 80.8 ± 0.3 kcal/mol   reaction energy -6.9 ± 0.3 kcal/mol